Calculated reaction energies (electronic energies, gas phase; reactants and products apart; closed-shell steps only)

{"reactant": "CC#CS[C@H](C)[C@]1(O)CO1", "reactions_kj_mol": [{"product": "CC#CSC(C)C(=O)CO", "reaction_energy": -77, "error": 3}, {"product": "C=CC1(O)CO1.CC=C=S", "reaction_energy": 65, "error": 3}, {"product": "CC=C=[S+]C(C)C(=O)C[O-]", "reaction_energy": 189, "error": 3}, {"product": "C/C=C1\\OCC(=O)C(C)S1", "reaction_energy": -176, "error": 3}, {"product": "CC#CS/C(C)=C(/O)CO", "reaction_energy": -41, "error": 3}, {"product": "C=C(C)[C]SC(C)C(=O)O", "reaction_energy": -42, "error": 3}]}

{"reactant": "C[C@H]1P[C@]1(C)O/C=N/O", "reactions_kj_mol": [{"product": "C/C=C(\\C)PN(O)C=O", "reaction_energy": -100, "error": 3}, {"product": "CC1=PC1C.O=CNO", "reaction_energy": 64, "error": 3}, {"product": "CC1=[PH]=C1C.O=CNO", "reaction_energy": 78, "error": 3}, {"product": "C/C(P)=C(\\C)O/C=N/O", "reaction_energy": 3, "error": 3}, {"product": "CC1=PC1C.O/C=N/O", "reaction_energy": 85, "error": 3}]}

{"reactant": "C=CC(=C)OC(C)C", "reactions_kj_mol": [{"product": "CC(C)OC1=CCC1", "reaction_energy": 33, "error": 1, "type": "ring closure (ring of 4)"}, {"product": "C=CC.C=CC(C)=O", "reaction_energy": 36, "error": 1, "type": "loss of propene"}, {"product": "C=C=CC.CC(C)=O", "reaction_energy": 77, "error": 2, "type": "loss of acetone"}, {"product": "C=CC.C=CC(=C)O", "reaction_energy": 77, "error": 1, "type": "loss of propene"}, {"product": "C=C=C=C.CC(C)O", "reaction_energy": 180, "error": 2}]}

{"reactant": "CNC(C)(C)C(C)N", "reactions_kj_mol": [{"product": "C.C/N=C(/C)C(C)N", "reaction_energy": 62, "error": 2, "type": "loss of methane"}, {"product": "C.CNC(C)(C)C=N", "reaction_energy": 63, "error": 2, "type": "loss of methane"}, {"product": "CC=N.CNC(C)C", "reaction_energy": 78, "error": 2}]}

{"reactant": "C/N=C(\\C=O)C(C)Cl", "reactions_kj_mol": [{"product": "C=N/C(=C\\O)C(C)Cl", "reaction_energy": -6, "error": 2, "type": "[1,5] hydrogen shift"}, {"product": "C=C/C(C=O)=N/C.Cl", "reaction_energy": 79, "error": 2, "type": "loss of hydrogen chloride"}, {"product": "C=N/C(C=O)=C\\C.Cl", "reaction_energy": 46, "error": 2, "type": "loss of hydrogen chloride"}, {"product": "C=N[C@]1([C@H](C)Cl)CO1", "reaction_energy": 63, "error": 2}, {"product": "CN/C(C=O)=C(\\C)Cl", "reaction_energy": -14, "error": 2, "type": "[1,3] hydrogen shift"}]}

{"reactant": "C=C[C@H](N)N1NC[C@@H]1C", "reactions_kj_mol": [{"product": "C=CC(N)/N=C/C.C=N", "reaction_energy": -33, "error": 3, "type": "retro-[2+2] cycloaddition"}, {"product": "C=CCNNC(N)C=C", "reaction_energy": -4, "error": 3}]}

{"reactant": "CCC1=NC=NB1N", "reactions_kj_mol": [{"product": "[C-]#[N+]B(N)C(=N)CC", "reaction_energy": 5, "error": 2}, {"product": "C/C=C1/NC=NB1N", "reaction_energy": -49, "error": 2, "type": "[1,3] hydrogen shift"}, {"product": "NB1NC=NC12CC2", "reaction_energy": -43, "error": 2}, {"product": "C/C=C1/N=CNB1N", "reaction_energy": -82, "error": 2, "type": "[1,5] hydrogen shift"}, {"product": "CC/C=N/C=N\\B=N", "reaction_energy": 102, "error": 2}]}

{"reactant": "C/C(O)=N\\C(C)(C)CO", "reactions_kj_mol": [{"product": "CC(=O)NC(C)(C)CO", "reaction_energy": -66, "error": 3, "type": "[1,3] hydrogen shift"}]}

{"reactant": "CCC(=C=C=C=O)CN", "reactions_kj_mol": [{"product": "C=N.CCC#CC=C=O", "reaction_energy": 70, "error": 3}, {"product": "CC/C(C#CC=O)=C\\N", "reaction_energy": -53, "error": 3, "type": "[1,5] hydrogen shift"}]}

{"reactant": "CNC(O)(CP)C(C)(N)N", "reactions_kj_mol": [{"product": "CC(N)(N)C(=O)CP.CN", "reaction_energy": 46, "error": 3, "type": "loss of methylamine"}, {"product": "C/N=C(/CP)C(C)(N)N.O", "reaction_energy": 71, "error": 3, "type": "loss of water"}, {"product": "C=C(NC)C(C)(N)N.OP", "reaction_energy": 43, "error": 3}, {"product": "CNC(=O)C(C)(N)N.CP", "reaction_energy": -33, "error": 3}, {"product": "C.CNC(O)(CP)C(=N)N", "reaction_energy": 20, "error": 3, "type": "loss of methane"}, {"product": "CC(=N)N.CNC(O)CP", "reaction_energy": 45, "error": 3}]}

{"reactant": "C=C(N)SN.CCC(O)NO", "reactions_kj_mol": [{"product": "CC[C@H](O)NO[C@@](C)(N)SN", "reaction_energy": -84, "error": 3, "type": "addition"}]}

{"reactant": "C/C=C(/C)CCN", "reactions_kj_mol": [{"product": "C=C(C)CC.C=N", "reaction_energy": 95, "error": 2}, {"product": "C=C/C(C)=C\\C.N", "reaction_energy": 48, "error": 2, "type": "loss of ammonia"}]}